Calculated reactions (gas phase, no zero-point energy; closed-shell steps only)

# N#CCO[SiH2]CO
1. C[SiH](O)OCC#N; barrier 2.57 ± 0.02 eV
2. OC[SiH]1N=CCO1; barrier 3.06 ± 0.02 eV
3. OC[SiH]1N[C]CO1; barrier 3.07 ± 0.02 eV
4. N#CCO.OC=[SiH2]; barrier 3.46 ± 0.02 eV
5. N#CC=O.OC[SiH3]; barrier 3.63 ± 0.02 eV
6. N#CCO[SiH2]C=O.[H][H]; barrier 4.12 ± 0.02 eV  (loss of hydrogen)

---

# CC(=O)CO[SiH2]S(C)=O
1. CC(=O)CO[SiH-][S+](C)O; barrier 1.66 ± 0.03 eV  ([1,3] hydrogen shift)
2. C[S+]1OC(C)(O)CO[SiH-]1; barrier 1.85 ± 0.03 eV
3. CC1CO[SiH](S(C)=O)O1; barrier 1.85 ± 0.03 eV
4. [CH2-][S+](O)[SiH2]OCC(C)=O; barrier 2.14 ± 0.03 eV  ([1,3] hydrogen shift)
5. C=S.CC(=O)CO[SiH2]O; barrier 2.21 ± 0.03 eV
6. C/C(O)=C\O[SiH2]S(C)=O; barrier 2.99 ± 0.03 eV  ([1,3] hydrogen shift)

---

# COC[SiH2]OCC(C)(C)C
1. CO[SiH](C)OCC(C)(C)C; barrier 3.20 ± 0.03 eV
2. C.C=O.CC(C)(C)C[O+]=[SiH-]; barrier 3.49 ± 0.03 eV
3. CC(C)(C)/C=[O+]/[SiH2-].COC; barrier 4.22 ± 0.09 eV

---

# FC(F)(F)O[SiH2]OCBr
1. F[SiH2]OCBr.O=C(F)F; barrier 1.39 ± 0.03 eV
2. Br.CO/[Si-]=[O+]\C(F)(F)F; barrier 3.24 ± 0.03 eV  (loss of hydrogen bromide)
3. FC(F)(F)O[SiH3].O=CBr; barrier 3.38 ± 0.03 eV
4. FC(F)(F)O[Si@@H]1O[C@@H]1Br.[H][H]; barrier 3.64 ± 0.03 eV  (loss of hydrogen)

---

# COCO[SiH2]Br
1. C=O.CO[SiH2]Br; barrier 1.53 ± 0.02 eV  (loss of formaldehyde)
2. COC=O.[SiH3]Br; barrier 2.75 ± 0.02 eV
3. Br[SiH]1COCO1.[H][H]; barrier 3.41 ± 0.02 eV  (loss of hydrogen)
4. CCOO[SiH2]Br; barrier 4.96 ± 0.02 eV

---

# N#Cc1ccc([SiH2]OCCO)cc1
1. N#CC1=C[C@@H]2OCCO[SiH2][C@H]2C=C1; barrier 3.11 ± 0.04 eV

---

# CO[SiH2]C=O
1. CO[SiH3].[C-]#[O+]; barrier 1.61 ± 0.02 eV  (loss of carbon monoxide)
2. C=O.C[O+]=[SiH-]; barrier 2.03 ± 0.02 eV  (loss of formaldehyde)
3. CO[SiH]=C=O.[H][H]; barrier 2.49 ± 0.02 eV  (loss of hydrogen)
4. CO/[SiH]=C/O; barrier 2.67 ± 0.02 eV  ([1,3] hydrogen shift)
5. C1O[SiH2]1.[C-]#[O+].[H][H]; barrier 3.66 ± 0.02 eV

---

# CC(C)[SiH2]OCC#N
1. C=C=N.CC(C)[SiH]=O; barrier 3.00 ± 0.03 eV
2. CC(C)[SiH]1N=CCO1; barrier 3.24 ± 0.02 eV
3. C#N.C=[O+][SiH-]C(C)C; barrier 3.39 ± 0.02 eV  (loss of hydrogen cyanide)
4. CC(C)[SiH3].N#CC=O; barrier 3.55 ± 0.02 eV

---

# O=[N+]([O-])[SiH2]OCOC(F)(F)F
1. O=NO[SiH2]OCOC(F)(F)F; barrier 0.37 ± 0.03 eV  ([1,2] shift of a group)
2. FC(F)(F)OC1O[SiH2]1.O=NO; barrier 2.55 ± 0.03 eV

---

# N#C[SiH2]OCC(=O)O
1. N#CC1(O)CO[SiH2]O1; barrier 2.00 ± 0.03 eV
2. N#C[SiH]1OCC(=O)O1.[H][H]; barrier 2.02 ± 0.02 eV  (loss of hydrogen)
3. N#C[Si@@H]1OC[C@@H](O)O1; barrier 2.13 ± 0.02 eV
4. N#C[SiH](O)OCC=O; barrier 2.38 ± 0.02 eV
5. N#CC(=O)CO[SiH2]O; barrier 2.55 ± 0.02 eV
6. OC1=CO[SiH2]O1.[C-]#[NH+]; barrier 2.72 ± 0.03 eV
7. N#C[SiH2]OC=C(O)O; barrier 3.30 ± 0.02 eV  ([1,3] hydrogen shift)
8. N#C[SiH2]OC=C=O.O; barrier 3.55 ± 0.02 eV  (loss of water)
9. CO[SiH2]C#N.O=C=O; barrier 3.61 ± 0.02 eV  (loss of carbon dioxide)

---

# CO[SiH2][N+](=O)[O-]
1. CO[SiH2]ON=O; barrier 0.38 ± 0.02 eV  ([1,2] shift of a group)
2. CO/[SiH]=[N+](\[O-])O; barrier 2.28 ± 0.02 eV  ([1,3] hydrogen shift)
3. C1O[SiH2]1.O=NO; barrier 2.49 ± 0.02 eV

---

# CO[SiH2]SC
1. C1[SiH2]S1.CO; barrier 3.03 ± 0.02 eV  (loss of methanol)
2. CO[SiH]1CS1.[H][H]; barrier 3.24 ± 0.02 eV  (loss of hydrogen)
3. C=S.CO[SiH3]; barrier 3.32 ± 0.02 eV
4. C=O.CS[SiH3]; barrier 3.41 ± 0.02 eV  (loss of formaldehyde)
5. C.CO[SiH]=S; barrier 3.48 ± 0.09 eV  (loss of methane)
6. CS[SiH]1CO1.[H][H]; barrier 3.83 ± 0.02 eV  (loss of hydrogen)
7. C.CS[SiH]=O; barrier 3.90 ± 0.02 eV  (loss of methane)
8. C[SiH2]OSC; barrier 3.90 ± 0.02 eV